Partners for FC(F)CN=C=S: lowest calculated barriers found (gas phase, electronic energies; relative to the pair in contact; products in contact; ±0.7 kcal/mol)

tert-butyl cation: CC(C)(C)N(C#[S+])CC(F)F, barrier 1.8 kcal/mol, ΔE -17.9 kcal/mol
cyanomethanide: CC#N.FC(F)/C=N\[C-]=S, barrier 8.8 kcal/mol, ΔE -6.3 kcal/mol
acetate: CC(=O)O/C([S-])=N\CC(F)F, barrier 9.7 kcal/mol, ΔE 4.9 kcal/mol
acetaldehyde enolate: C=CO.FC(F)/C=N/[C-]=S, barrier 10.8 kcal/mol, ΔE 9.6 kcal/mol
chloride: FC(F)CCl.N#C[S-], barrier 28.9 kcal/mol, ΔE -1.6 kcal/mol